Easiest reactions found, calculated (gas phase, electronic energies; products apart, ions in contact)

# C=NC(C)=C=N

| product | barrier (kcal/mol) | reaction energy (kcal/mol) |
|---|---|---|
| C/N=C(/C)C#N | 27.5 ± 0.4 | -30.4 ± 0.5 |
| CC1=NCC1=N | 29.4 ± 0.4 | -11.6 ± 0.4 |
| C#N.CC#CN | 48.1 ± 0.4 | 11.5 ± 0.4 |
| CC1=NCN=C1 | 59.7 ± 0.5 | -37.4 ± 0.4 |
| C=C(C#[NH+])[N-]C | 64.0 ± 0.4 | 40.0 ± 0.4 |

# C=C1C[BH-]2C1C2(O)C#[S+]

| product | barrier (kcal/mol) | reaction energy (kcal/mol) |
|---|---|---|
| [OH+]=C1C(=S)CC23C[BH-]2C13 | 18.0 ± 0.6 | -8.4 ± 2.4 |

# CO[C@]1(N)[C@@H](C)N1C

| product | barrier (kcal/mol) | reaction energy (kcal/mol) |
|---|---|---|
| CNC(C)C(=N)OC | 46.8 ± 0.6 | -23.7 ± 0.6 |
| C=NC(N)(CC)OC | 64.6 ± 0.6 | -15.2 ± 0.6 |
| C/N=C(/N)C(C)OC | 68.2 ± 2.1 | -19.8 ± 0.6 |

# O=C([O-])CC(=O)Br

| product | barrier (kcal/mol) | reaction energy (kcal/mol) |
|---|---|---|
| O=C1CC(=O)O1.[Br-] | 6.9 ± 0.5 | -5.9 ± 0.6 |
| C=C=O.O=C=O.[Br-] | 7.2 ± 0.5 | -5.4 ± 0.7 |
| O=C(Br)/C=C(/[O-])O | 33.8 ± 0.5 | -10.9 ± 0.5 |
| O=C=CC(=O)O.[Br-] | 36.5 ± 0.5 | -7.2 ± 0.5 |
| O=C1CO1.[Br-].[C-]#[O+] | 41.2 ± 0.6 | 30.3 ± 0.6 |